Computed reactions, easiest found (gas phase, no zero-point energy; reactants and products apart; closed-shell steps only)

CC1=CCB1O.O=C(O)C1=NC1
* C/C(=C/CB(O)O)C(=O)C1=NC1, barrier 32.8 ± 0.9 kcal/mol   reaction energy -59.8 ± 0.8 kcal/mol
* C=C1B(O)CC1C(O)(O)C1=NC1, barrier 41.3 ± 0.8 kcal/mol   reaction energy -1.8 ± 0.8 kcal/mol
* C[C@]1(O[C@@H](O)C2=NC2)C=CB1O, barrier 46.3 ± 0.8 kcal/mol   reaction energy +9.3 ± 0.8 kcal/mol

C#N.C/C=C/S(C)(=O)=O
* CC(C#N)C=S(C)(=O)O, barrier 49.5 ± 0.7 kcal/mol   reaction energy +16.5 ± 0.6 kcal/mol
* C=S(=O)(/C=C/C)OC=N, barrier 55.2 ± 0.7 kcal/mol   reaction energy +41.2 ± 0.7 kcal/mol
* [C-]#[N+]C(CC)S(C)(=O)=O, barrier 76.7 ± 0.6 kcal/mol   reaction energy -4.4 ± 0.6 kcal/mol
* C/N=C\C(C)C=S(=O)=O, barrier 84.5 ± 0.6 kcal/mol   reaction energy +16.1 ± 0.6 kcal/mol

CC#C[C@@H]([C@@H](C)CN)[C@H](N)S
* CC#C[C@@H]([C@@H](C)CN)[C@H]([NH3+])[S-], barrier 35.1 ± 0.8 kcal/mol   reaction energy +18.8 ± 0.8 kcal/mol
* CC#C/C(=C\N)C(C)CN.S, barrier 67.4 ± 0.8 kcal/mol   reaction energy +12.0 ± 0.8 kcal/mol
* CC#CCC(C)CN.N=CS, barrier 101.2 ± 0.8 kcal/mol   reaction energy +17.6 ± 0.8 kcal/mol
* C=N.CC#C[C@@H](CC)[C@H](N)S, barrier 108.0 ± 0.8 kcal/mol   reaction energy +22.2 ± 0.8 kcal/mol

C/C(F)=C\S
* CC1(F)CS1, barrier 50.0 ± 2.0 kcal/mol   reaction energy -1.6 ± 0.3 kcal/mol
* C=C(F)C=S.[H][H], barrier 59.0 ± 0.3 kcal/mol   reaction energy +35.5 ± 0.3 kcal/mol
* CC(F)C=S, barrier 63.0 ± 0.3 kcal/mol   reaction energy +1.5 ± 0.3 kcal/mol
* CC#CS.F, barrier 72.9 ± 0.4 kcal/mol   reaction energy +26.1 ± 0.4 kcal/mol
* C=C=CS.F, barrier 75.7 ± 0.4 kcal/mol   reaction energy +28.4 ± 0.3 kcal/mol

CC#CC(S)CC(C)C
* C/C=C1/SC1CC(C)C, barrier 59.9 ± 0.6 kcal/mol   reaction energy -9.0 ± 0.6 kcal/mol
* C=C(C)C.CC=C=CS, barrier 60.4 ± 0.6 kcal/mol   reaction energy +23.6 ± 0.6 kcal/mol
* CC#C/C=C/C(C)C.S, barrier 64.3 ± 2.1 kcal/mol   reaction energy +16.5 ± 0.7 kcal/mol
* C=C=C=CCC(C)C.S, barrier 69.4 ± 0.7 kcal/mol   reaction energy +29.3 ± 0.6 kcal/mol
* CC#CC=S.CC(C)C, barrier 81.0 ± 0.6 kcal/mol   reaction energy +20.5 ± 0.6 kcal/mol

C=C(C)OC.CN
* CNC(C)(C)OC, barrier 53.0 ± 0.5 kcal/mol   reaction energy -19.4 ± 0.5 kcal/mol